Isomers, calculated energies in eV (gas phase, electronic energies; best shapes found; machine-learned potential, ±0.018 eV)

C/C=C/CCBr  0.00
C=CC(Br)CC  0.00
CC/C=C/CBr  0.01
CCC/C=C/Br  0.11
BrCCC1CC1  0.32